Calculated reactions and barriers (electronic energies, gas phase; relative to separate molecules; products apart, ions in contact; machine-learned potential)

reactant: CC(=O)NC(=O)[OH:1].c1c[cH:2]c[nH]1
product: C1=C[CH2:2]C=[NH+]1.CC(=O)NC(=O)[O-:1]
bonds: broken O1–H3; formed H3–C2
barrier: 118 ± 4 kJ/mol
reaction energy: 91 ± 4 kJ/mol

reactant: C[C:1](NC(=O)O)=[O:2].c1c[nH:4]c[cH:3]1
product: C[C@:1](NC(=O)O)([OH:2])[C@@H:3]1C=C[N:4]=C1
bonds: broken N4–H5; formed C1–C3, O2–H5
barrier: 215 ± 4 kJ/mol
reaction energy: 56 ± 4 kJ/mol

reactant: CC(=O)N[C:1](O)=[O:2].c1cc[nH:3]c1
product: CC(=O)N[C:1](O)([OH:2])[n:3]1cccc1
bonds: broken N3–H4; formed C1–N3, O2–H4
barrier: 237 ± 4 kJ/mol
reaction energy: 16 ± 4 kJ/mol

reactant: CC(=[O:1])[NH:2]C(F)F.c1c[cH:3][cH:4][nH]1
product: C/C([O:1][CH:4]1NC=C[CH2:3]1)=[N:2]/C(F)F
bonds: broken N2–H5; formed O1–C4, H5–C3
barrier: 183 ± 4 kJ/mol
reaction energy: 88 ± 4 kJ/mol

reactant: C[C:1](NC(F)F)=[O:2].c1cc[nH:3]c1
product: C[C:1](NC(F)F)([OH:2])[n:3]1cccc1
bonds: broken N3–H4; formed C1–N3, O2–H4
barrier: 203 ± 4 kJ/mol
reaction energy: 14 ± 4 kJ/mol

reactant: CC(=O)N[CH:1](F)F.c1c[cH:3][nH][cH:2]1
product: CC(=O)N[C:1](F)(F)[CH:3]1C=C[CH2:2]N1
bonds: broken C1–H4; formed C1–C3, H4–C2
barrier: 276 ± 4 kJ/mol
reaction energy: 13 ± 4 kJ/mol

reactant: CC(=[O:1])[NH:2]Cl.c1c[cH:3][cH:4][nH]1
product: C/C([O:1][CH:4]1NC=C[CH2:3]1)=[N:2]/Cl
bonds: broken N2–H5; formed O1–C4, H5–C3
barrier: 148 ± 3 kJ/mol
reaction energy: 52 ± 3 kJ/mol

reactant: CC(=[O:1])[NH:2]Cl.c1c[nH:4]c[cH:3]1
product: C/C([OH:1])=[N:2]/Cl.C1=C[N:4]=C[CH2:3]1
bonds: broken N2–H5, N4–H6; formed O1–H6, H5–C3
barrier: 156 ± 3 kJ/mol
reaction energy: 69 ± 3 kJ/mol

reactant: ClNC([CH3:1])=[O:2].c1c[nH:3][cH:4]c1
product: C1=C[CH2:4][N:3]=C1.ClNC(=[CH2:1])[OH:2]
bonds: broken C1–H5, N3–H6; formed O2–H6, H5–C4
barrier: 189 ± 3 kJ/mol
reaction energy: 151 ± 3 kJ/mol

reactant: ClNC([CH3:1])=[O:2].c1c[cH:3][cH:4][nH]1
product: ClNC(=[CH2:1])[O:2][CH:4]1NC=C[CH2:3]1
bonds: broken C1–H5; formed O2–C4, H5–C3
barrier: 209 ± 3 kJ/mol
reaction energy: 110 ± 3 kJ/mol

reactant: C=CCN[C:1](C)=[O:2].c1cc[nH:3]c1
product: C=CCN[C:1](C)([OH:2])[n:3]1cccc1
bonds: broken N3–H4; formed C1–N3, O2–H4
barrier: 172 ± 4 kJ/mol
reaction energy: 24 ± 4 kJ/mol

reactant: CC(=O)NC[CH:1]=[CH2:2].c1c[nH:4]c[cH:3]1
product: CC(=O)NC[CH2:1][CH2:2][CH:3]1C=C[N:4]=C1
bonds: broken N4–H5; formed C1–H5, C2–C3
barrier: 214 ± 4 kJ/mol
reaction energy: -31 ± 4 kJ/mol

reactant: C=CCNC([CH3:1])=[O:2].c1c[cH:3][cH:4][nH]1
product: C=CCNC(=[CH2:1])[O:2][CH:3]1C=CN[CH2:4]1
bonds: broken C1–H5; formed O2–C3, H5–C4
barrier: 245 ± 4 kJ/mol
reaction energy: 143 ± 4 kJ/mol

reactant: C=CC[NH:1]C(C)=O.c1c[cH:3][nH][cH:2]1
product: C=CC[N:1](C(C)=O)[CH:2]1C=C[CH2:3]N1
bonds: broken N1–H4; formed N1–C2, H4–C3
barrier: 246 ± 4 kJ/mol
reaction energy: 33 ± 4 kJ/mol

reactant: CC(=O)NCC=[CH2:1].c1c[cH:3][nH][cH:2]1
product: CC(=O)NC/C=[CH:1]\[CH:2]1C=C[CH2:3]N1
bonds: broken C1–H4; formed C1–C2, H4–C3
barrier: 249 ± 4 kJ/mol
reaction energy: 14 ± 4 kJ/mol

reactant: C=CCNC(=O)[CH3:1].c1c[cH:3][nH][cH:2]1
product: C=CCNC(=O)[CH2:1][CH:2]1C=C[CH2:3]N1
bonds: broken C1–H4; formed C1–C2, H4–C3
barrier: 267 ± 4 kJ/mol
reaction energy: 13 ± 4 kJ/mol

reactant: CC(=O)[NH:1]C#[CH:2].c1c[cH:3][cH:4][nH]1
product: CC(=O)[N:1]=C=[CH:2][CH:4]1NC=C[CH2:3]1
bonds: broken N1–H5; formed C2–C4, H5–C3
barrier: 171 ± 3 kJ/mol
reaction energy: -23 ± 3 kJ/mol

reactant: CC(=O)[NH:1]C#[CH:2].c1c[cH:3][cH:4][nH]1
product: CC(=O)[N:1]=C=[CH:2][CH:3]1C=CN[CH2:4]1
bonds: broken N1–H5; formed C2–C3, H5–C4
barrier: 174 ± 3 kJ/mol
reaction energy: -15 ± 3 kJ/mol

reactant: CC(=O)N[C:1]#[CH:2].c1c[nH:4]c[cH:3]1
product: CC(=O)N[C:1](=[CH2:2])[CH:3]1C=C[N:4]=C1
bonds: broken N4–H5; formed C1–C3, C2–H5
barrier: 204 ± 3 kJ/mol
reaction energy: -114 ± 3 kJ/mol

reactant: C#CN[C:1](C)=[O:2].c1cc[nH:3]c1
product: C#CN[C:1](C)([OH:2])[n:3]1cccc1
bonds: broken N3–H4; formed C1–N3, O2–H4
barrier: 209 ± 3 kJ/mol
reaction energy: 9 ± 3 kJ/mol

reactant: C#C[NH:1]C(C)=O.c1c[cH:2][cH:3][nH]1
product: C#C[N:1](C(C)=O)[CH:2]1C=CN[CH2:3]1
bonds: broken N1–H4; formed N1–C2, H4–C3
barrier: 221 ± 3 kJ/mol
reaction energy: 21 ± 3 kJ/mol

reactant: C#CN[C:2](=O)[CH3:1].c1cc[nH:3]c1
product: C#CN[C:2](=O)[n:3]1cccc1.[CH4:1]
bonds: broken C1–C2, N3–H4; formed C1–H4, C2–N3
barrier: 405 ± 3 kJ/mol
reaction energy: -2 ± 3 kJ/mol

reactant: C[C:1](NO)=[O:2].[SiH4:3]
product: C[CH:1](NO)[O:2][SiH3:3]
bonds: broken Si3–H4; formed C1–H4, O2–Si3
barrier: 157 ± 2 kJ/mol
reaction energy: -117 ± 2 kJ/mol

reactant: C[C:1](=O)[NH:2]O.[SiH4:3]
product: C[CH:1]=O.O[NH:2][SiH3:3]
bonds: broken C1–N2, Si3–H4; formed C1–H4, N2–Si3
barrier: 169 ± 2 kJ/mol
reaction energy: 6 ± 2 kJ/mol

reactant: CC(=O)[NH:1]O.[SiH4:2]
product: CC(=O)[N:1](O)[SiH3:2].[H:3][H:4]
bonds: broken N1–H3, Si2–H4; formed N1–Si2, H3–H4
barrier: 217 ± 2 kJ/mol
reaction energy: -25 ± 2 kJ/mol

reactant: C=CCC[C:1](N)=[O:2].[SiH4:3]
product: C=CCC[CH:1](N)[O:2][SiH3:3]
bonds: broken Si3–H4; formed C1–H4, O2–Si3
barrier: 151 ± 2 kJ/mol
reaction energy: -100 ± 2 kJ/mol

reactant: NC(=O)CC[CH:1]=[CH2:2].[SiH4:3]
product: NC(=O)CC[CH2:1][CH2:2][SiH3:3]
bonds: broken Si3–H4; formed C1–H4, C2–Si3
barrier: 242 ± 2 kJ/mol
reaction energy: -128 ± 2 kJ/mol

reactant: C[C:1](N[SiH3])=[O:2].[SiH4:3]
product: C[CH:1](N[SiH3])[O:2][SiH3:3]
bonds: broken Si3–H4; formed C1–H4, O2–Si3
barrier: 153 ± 2 kJ/mol
reaction energy: -92 ± 2 kJ/mol

reactant: C[C:1](N[SiH3])=[O:2].[SiH4:3]
product: C[C:1](N[SiH3])([OH:2])[SiH3:3]
bonds: broken Si3–H4; formed C1–Si3, O2–H4
barrier: 270 ± 2 kJ/mol
reaction energy: 23 ± 2 kJ/mol